Calculated relative energies of isomers, kcal/mol (gas phase, no zero-point energy; best shapes found; machine-learned potential, ±0.6 kcal/mol)

C=C1CCNC1N  0.0
NCC1=CNCC1  0.8
C/C(=C\N)CC=N  3.5
C=C(C=N)CCN  6.3
C[C@@]12CCN[C@@H]1N2  9.6
C=NC(N)C(=C)C  12.2
C[C@@]12CCN1[C@H]2N  27.3

---

FC1=COC(Cl)C1=S  0.0
O=C/C=C(/F)C(=S)Cl  4.9
FC(=C=S)[C@@H]1O[C@@H]1Cl  37.2

---

CB1O[C@H]2CCN[C@@]2(N)O1  0.0
N=C1NCCC1OCBO  55.5
N[C@@]12NCC[C@@H]1OCBO2  57.2
N=C1OBCOC1CCN  65.7
N=C1NCCCOCBO1  67.6

---

CP1/C(=C/C(C)(Cl)Cl)C1CN  0.0
CPC(CN)C(Cl)=C=C(C)Cl  7.4
CPC(C#CC(C)(Cl)Cl)CN  11.2

---

O=C(Br)C1C=NC1  0.0
O=C(Br)C1=CNC1  0.4
[C-]#[N+]C/C=C(/O)Br  11.1
O/C(Br)=C1\C=NC1  17.8
C=NC=C=C(O)Br  30.6
OC(Br)C1=CN=C1  50.7

---

C=C1C[C@@H]2CCC[C@@]2(Cl)C1  0.0
C=C1C[C@@]2(C)CC[C@@]2(Cl)C1  8.9
C=C1CC(=C)C(Cl)(CC)C1  9.1
C=C1[C@@H]2C[C@@H]2C[C@]1(Cl)CC  16.9
CC[C@@]1(Cl)C[C@@]23CC[C@@]12C3  57.8